Calculated relative energies of isomers, kcal/mol (gas phase, no zero-point energy; best shapes found; machine-learned potential, ±0.4 kcal/mol)

isomer,energy
C=CC(=C=C=O)C(N)=O,0.0
C=CC(=C=C=O)C(=N)O,13.8
NC(=O)C1=CCOC#C1,58.2

---

isomer,energy
CCCCC(N)C(C)=O,0.0
CCCCC(=N)C(C)O,5.0
CCCC/C(N)=C(/C)O,10.6
CCCC[C@]1(N)O[C@H]1C,16.9

---

isomer,energy
CC(C=O)SCl,0.0
C/C(=C/O)SCl,2.2
C[C@H]1O[C@H]1SCl,21.8
C[C@H]1SO[C@H]1Cl,22.8

---

isomer,energy
CC(C)C1CC=CC(=O)C1,0.0
CC(C)C1C=CC=C(O)C1,10.7
CC(C)C(C)/C=C\C=C=O,25.8
CC(C)[C@]12CC[C@H]1C(=O)C2,29.2
C=C(O)/C=C\CC=C(C)C,31.9